Computed reactions, easiest found (electronic energies, gas phase; products apart; from a machine-learned potential, ±1 kcal/mol)

product, barrier, reaction energy (kcal/mol)

COc1ccc(C(Br)CP(C)C)cc1
Br.COc1ccc(/C=C/P(C)C)cc1	40.4	17.4